Calculated barriers (electronic energies, gas phase)

COC[CH:2](C#[C:1]C)[O:3][CH3:4] → COC[CH:2]=C=[CH:1]C.[O:3]=[CH2:4] (loss of formaldehyde): broken C2–O3, C4–H5; formed C1–H5; barrier 50 ± 1 kcal/mol

COC[CH:2](C#C[CH3:1])[O:3]C → COC[CH:2]=C=C=[CH2:1].C[OH:3] (loss of methanol): broken C1–H4, C2–O3; formed O3–H4; barrier 68 ± 1 kcal/mol

CC#C[CH:1]([CH2:2]OC)[O:3]C → CC#C/[CH:1]=[CH:2]/OC.C[OH:3] (loss of methanol): broken C1–O3, C2–H4; formed O3–H4; barrier 72 ± 1 kcal/mol

CC#CC(OC)[CH2:1][O:2][CH3:3] → CC#CC(OC)[CH:1]=[O:2].[CH4:3] (loss of methane): broken C1–H4, O2–C3; formed C3–H4; barrier 91 ± 2 kcal/mol

CO[CH:2](C#[C:1]C)[CH2:3][O:4][CH3:5] → CO[CH:2]=C=[C:1](C)[CH3:5].[CH2:3]=[O:4] (loss of formaldehyde): broken C2–C3, O4–C5; formed C1–C5; barrier 91 ± 1 kcal/mol